Calculated barriers for different R in [R]C1CN1 (electronic energies, gas phase; closed-shell steps only; lowest routes found)

R = allyl: C=CCC1CN1 → C=CC/C=C/N

| R | barrier (kcal/mol) | reaction energy (kcal/mol) |
|---|---|---|
| 4-methoxyphenyl | 58.0 ± 2.1 | -16.5 ± 0.8 |
| phenyl | 58.0 ± 2.1 | -16.8 ± 0.6 |
| 4-methylphenyl | 58.0 ± 2.1 | -16.7 ± 0.7 |
| methylthio | 60.2 ± 0.4 | -15.3 ± 0.3 |
| allyl | 64.6 ± 0.4 | -14.0 ± 0.4 |
| fluoro | 68.3 ± 0.4 | -9.6 ± 0.3 |